Easiest reactions found, calculated (electronic energies, gas phase; relative to separate molecules; from a machine-learned potential, ±0.8 kcal/mol)

CC(=O)NCF.O=C1[SiH2]CS1

| product | barrier (kcal/mol) | reaction energy (kcal/mol) | kind |
|---|---|---|---|
| CC(=O)CSC(=O)[SiH2]NCF | 46.8 | -15.3 |  |
| CC(=O)N(CF)C(=O)SC[SiH3] | 70.2 | -10.7 |  |